Loss of isocyanic acid, calculated reaction energy and barrier (gas phase, electronic energies; products apart, ions in contact; closed-shell steps only; from a machine-learned potential)

(reaction energy, barrier; eV)
CN(C)C(C)(O)N=C=O>>CC(=O)N(C)C.N=C=O  -0.23 ± 0.03  0.64 ± 0.03
CN/C(OC#N)=C(/F)N=S>>CN=C=C(F)N=S.N=C=O  0.32 ± 0.09  1.69 ± 0.09
O=C=NC(=O)S>>N=C=O.O=C=S  -0.43 ± 0.02  1.75 ± 0.02
C=[O+]CC(N)=O>>C=[O+]C.N=C=O  -0.12 ± 0.02  2.25 ± 0.02
CC1=CBCSN1C(N)=O>>CC1=NSCBC1.N=C=O  0.85 ± 0.03  2.45 ± 0.03
NC(=O)/C=C/S>>C=CS.N=C=O  0.83 ± 0.02  3.24 ± 0.02
CCC(C)(CNC=O)NO>>CCC(C)(C)NO.N=C=O  0.33 ± 0.03  4.44 ± 0.04